Calculated relative energies of isomers, eV (gas phase, no zero-point energy; best shapes found; machine-learned potential)

isomer,energy
C/N=C1\CCC(=N)CO1,0.00
C/N=C1\CC=C(N)CO1,0.06 ± 0.03
C[N-]C1=CCC(=[NH2+])CO1,2.47 ± 0.09